Loss of hydrogen sulfide, calculated barrier (gas phase, electronic energies; closed-shell steps only)

(barrier; kcal/mol)
C=C(CCO)C(C)(S)Cl>>C=C(Cl)C(=C)CCO.S  65.4 ± 2.1
CO/C(CF)=C(\Cl)CS>>C=C(Cl)/C(=C\F)OC.S  54.1 ± 0.6
SSC1=CCON1>>S.S=c1cco[nH]1  62.1 ± 0.5
CCC1(S)N=C(O)CO1>>CCc1nc(O)co1.S  38.1 ± 0.6
CC(O)SC(=S)S>>CC1OC(=S)S1.S  70.0 ± 0.5
C[C@H](ON)[C@@](S)(Cl)CN>>CC(ON)/C(Cl)=C/N.S  69.5 ± 0.7
C[C@H](OO)[C@@](C)(O)S>>CC(=O)C(C)OO.S  49.8 ± 0.6
F[C@H]1CC(S)=C[C@@H]1S>>FC1C=CC(=S)C1.S  58.6 ± 0.6
N=CC(S)/C(CN)=N\O>>N=C/C=C(/CN)N=O.S  55.9 ± 0.6
CCN(S)C(O)CSC>>C/C=N/C(O)CSC.S  65.9 ± 2.1